Calculated reactions and barriers (gas phase, no zero-point energy; products apart; from a machine-learned potential, ±0.02 eV)

C[C@H](CCF)[C@H:1]([OH:2])[Cl:3] → CC(CCF)[CH:1]=[O:2].[ClH:3] (loss of hydrogen chloride): broken C1–Cl3, O2–H4; formed Cl3–H4; Ea = 1.42 eV; ΔE 0.49 eV

C[C@H:1](CCF)[C@H:2](O)[Cl:3] → C/[C:1](CCF)=[CH:2]\O.[ClH:3] (loss of hydrogen chloride): broken C1–H4, C2–Cl3; formed Cl3–H4; Ea = 1.83 eV; ΔE 0.82 eV

C[C@@H]([C@H](O)Cl)[CH2:1][CH2:2][F:3] → C[C@@H]([C@H](O)Cl)[CH:1]=[CH2:2].[FH:3] (loss of hydrogen fluoride): broken C1–H4, C2–F3; formed F3–H4; Ea = 2.66 eV; ΔE 0.50 eV

C[C@H:1](CCF)[C@@H:2](Cl)[OH:3] → C/[C:1](CCF)=[CH:2]/Cl.[OH2:3] (loss of water): broken C1–H4, C2–O3; formed O3–H4; Ea = 3.48 eV; ΔE 0.64 eV